Lowest calculated barriers found (gas phase, electronic energies; products apart; closed-shell steps only; from a machine-learned potential)

C/N=C(/C)[C@@H]1C[C@H]1S

| product | reaction energy (kJ/mol) | barrier (kJ/mol) | kind |
|---|---|---|---|
| C=N/C(C)=C\C(C)S | -34 ± 2 | 233 ± 9 |  |

* * *

N[C@@H]1S[C@H]1C#CN=O

| product | reaction energy (kJ/mol) | barrier (kJ/mol) | kind |
|---|---|---|---|
| N=CC(S)C#CN=O | 13 ± 2 | 116 ± 2 |  |
| C#CC#[N+][O-].NC=S | -30 ± 2 | 137 ± 9 | retro-[2+1] cycloaddition |